Easiest reactions found, calculated (gas phase, electronic energies; reactants and products apart; closed-shell steps only; from a machine-learned potential)

Reactant: C/C(Br)=C/F.CN(N)C(O)=S
Product: C[C@H](Br)[C@@H](F)SC(=O)N(C)N
Barrier: 26.9 ± 0.8 kcal/mol
Reaction energy: -25.6 ± 0.8 kcal/mol

Reactant: C/C(Br)=C/F.CN(N)C(O)=S
Product: C=C(Br)[C@H](F)[C@](O)(S)N(C)N
Barrier: 48.8 ± 0.8 kcal/mol
Reaction energy: 8.9 ± 0.8 kcal/mol

Reactant: C/C(Br)=C/F.CN(N)C(O)=S
Product: CC(Br)(CF)CN(N)C(O)=S
Barrier: 92.5 ± 0.9 kcal/mol
Reaction energy: -26.7 ± 0.8 kcal/mol

---

Reactant: CC(C)(N)C#N.[C]1C=NO1
Product: CC(C)(C#N)NC1C=NO1
Barrier: 7.0 ± 2.1 kcal/mol
Reaction energy: -81.7 ± 2.1 kcal/mol

---

Reactant: C=C=C=N/C(C)=C/C
Product: C=C=C1N=C(C)C1C
Barrier: 33.4 ± 0.6 kcal/mol
Reaction energy: -3.1 ± 0.6 kcal/mol

Reactant: C=C=C=N/C(C)=C/C
Product: C=C1[C]N=C(C)C1C
Barrier: 44.3 ± 0.6 kcal/mol
Reaction energy: 20.7 ± 2.1 kcal/mol

Reactant: C=C=C=N/C(C)=C/C
Product: C=CC#N.CC#CC
Barrier: 46.1 ± 0.6 kcal/mol
Reaction energy: -5.6 ± 0.6 kcal/mol

Reactant: C=C=C=N/C(C)=C/C
Product: CC/C(C)=N\C1=C=C1
Barrier: 86.2 ± 0.6 kcal/mol
Reaction energy: 27.3 ± 0.6 kcal/mol

---

Reactant: CC[C@H](C)[C@@](C)(C[SiH3])OC
Product: CCC(C)/C(C)=C/[SiH3].CO
Barrier: 63.4 ± 0.7 kcal/mol
Reaction energy: 15.9 ± 0.7 kcal/mol

Reactant: CC[C@H](C)[C@@](C)(C[SiH3])OC
Product: C=O.CC[C@H](C)[C@@H](C)C[SiH3]
Barrier: 87.0 ± 2.1 kcal/mol
Reaction energy: 12.4 ± 0.7 kcal/mol

Reactant: CC[C@H](C)[C@@](C)(C[SiH3])OC
Product: CCCC.CO/C(C)=C/[SiH3]
Barrier: 101.3 ± 0.7 kcal/mol
Reaction energy: 19.6 ± 0.7 kcal/mol

Reactant: CC[C@H](C)[C@@](C)(C[SiH3])OC
Product: C.CCC(C)/C(=C/[SiH3])OC
Barrier: 104.7 ± 0.7 kcal/mol
Reaction energy: 16.2 ± 0.7 kcal/mol

---

Reactant: C#CCN(/C=C/C)CC
Product: C#CC/N=C/CC.C=C
Barrier: 56.1 ± 0.7 kcal/mol
Reaction energy: 19.1 ± 0.6 kcal/mol

---

Reactant: ClC1CCCCS1
Product: C1=CSCCC1.Cl
Barrier: 44.8 ± 0.5 kcal/mol
Reaction energy: 16.9 ± 0.5 kcal/mol

Reactant: ClC1CCCCS1
Product: ClSC1CCCC1
Barrier: 70.1 ± 0.5 kcal/mol
Reaction energy: 6.9 ± 0.5 kcal/mol

Reactant: ClC1CCCCS1
Product: ClCC1CCCS1
Barrier: 75.5 ± 0.5 kcal/mol
Reaction energy: 1.0 ± 0.5 kcal/mol

Reactant: ClC1CCCCS1
Product: S=CCCCCCl
Barrier: 76.6 ± 2.1 kcal/mol
Reaction energy: 20.1 ± 0.5 kcal/mol

Reactant: ClC1CCCCS1
Product: C=CCCC(S)Cl
Barrier: 81.2 ± 0.5 kcal/mol
Reaction energy: 22.7 ± 0.5 kcal/mol

Reactant: ClC1CCCCS1
Product: CCCCC(=S)Cl
Barrier: 82.0 ± 2.1 kcal/mol
Reaction energy: 14.8 ± 0.5 kcal/mol

---

Reactant: C=C(C)OPC.C=C1O[C@H]2N[C@@H]12
Product: C=C(C)OP(C)C[C@@H]1O[C@H]2N[C@@H]12
Barrier: 40.5 ± 0.8 kcal/mol
Reaction energy: -25.5 ± 0.8 kcal/mol

Reactant: C=C(C)OPC.C=C1O[C@H]2N[C@@H]12
Product: C=C(C[C@@]1(C)O[C@H]2N[C@H]21)OPC
Barrier: 41.0 ± 0.8 kcal/mol
Reaction energy: -27.4 ± 0.8 kcal/mol

Reactant: C=C(C)OPC.C=C1O[C@H]2N[C@@H]12
Product: C=C(C)OP(C)[C@@]1(C)O[C@H]2N[C@H]21
Barrier: 75.1 ± 0.8 kcal/mol
Reaction energy: -30.4 ± 0.8 kcal/mol

---

Reactant: C=C1[C@H](F)[C@]1(O)CO
Product: C/C(=C/F)C(=O)CO
Barrier: 35.6 ± 2.1 kcal/mol
Reaction energy: -38.9 ± 0.6 kcal/mol

Reactant: C=C1[C@H](F)[C@]1(O)CO
Product: C=O.CC1=C(O)C1F
Barrier: 54.5 ± 0.6 kcal/mol
Reaction energy: 19.9 ± 0.6 kcal/mol

Reactant: C=C1[C@H](F)[C@]1(O)CO
Product: C[C@]12OC[C@@]1(O)[C@H]2F
Barrier: 75.2 ± 0.6 kcal/mol
Reaction energy: 0.7 ± 0.6 kcal/mol

Reactant: C=C1[C@H](F)[C@]1(O)CO
Product: C=C1C(F)=C1CO.O
Barrier: 78.0 ± 0.6 kcal/mol
Reaction energy: 31.9 ± 0.6 kcal/mol

---

Reactant: C=C(C#N)C#CN
Product: C=C=C=C=N.[C-]#[NH+]
Barrier: 64.8 ± 0.5 kcal/mol
Reaction energy: 50.3 ± 0.6 kcal/mol

Reactant: C=C(C#N)C#CN
Product: CC(=C=C=N)C#N
Barrier: 67.9 ± 0.5 kcal/mol
Reaction energy: 1.1 ± 0.5 kcal/mol

Reactant: C=C(C#N)C#CN
Product: N#CC1=C(C=N)C1
Barrier: 73.3 ± 0.5 kcal/mol
Reaction energy: 13.9 ± 0.7 kcal/mol

---

Reactant: CC#CC1(C#N)CCC1
Product: C=C=C1C(=N)C12CCC2
Barrier: 69.5 ± 0.6 kcal/mol
Reaction energy: 46.1 ± 0.6 kcal/mol

Reactant: CC#CC1(C#N)CCC1
Product: C#N.C=C=C=C1CCC1
Barrier: 80.3 ± 0.6 kcal/mol
Reaction energy: 38.5 ± 0.6 kcal/mol

Reactant: CC#CC1(C#N)CCC1
Product: CC#C[C@]12CC[C@H]1C2=N
Barrier: 108.3 ± 0.6 kcal/mol
Reaction energy: 34.4 ± 0.6 kcal/mol

---

Reactant: CC1CCCC=C1N
Product: CC1CCCCC1=N
Barrier: 64.9 ± 0.6 kcal/mol
Reaction energy: -3.8 ± 0.6 kcal/mol

Reactant: CC1CCCC=C1N
Product: C=C.C=C/C(N)=C/C
Barrier: 66.2 ± 0.6 kcal/mol
Reaction energy: 43.9 ± 0.6 kcal/mol

Reactant: CC1CCCC=C1N
Product: C=C[C@H](C)[C@H](N)C=C
Barrier: 93.8 ± 0.6 kcal/mol
Reaction energy: 27.9 ± 0.6 kcal/mol

---

Reactant: C=C1CCN[SiH2]C1=C=O
Product: O=C1CC2=C1[SiH2]NCC2
Barrier: 32.3 ± 0.6 kcal/mol
Reaction energy: 5.4 ± 0.6 kcal/mol

Reactant: C=C1CCN[SiH2]C1=C=O
Product: C=C1CCN[SiH]=C1C=O
Barrier: 44.3 ± 0.6 kcal/mol
Reaction energy: 14.5 ± 0.6 kcal/mol

Reactant: C=C1CCN[SiH2]C1=C=O
Product: CC1=C(C#[O+])[SiH-]NCC1
Barrier: 59.5 ± 0.6 kcal/mol
Reaction energy: 41.6 ± 2.1 kcal/mol

Reactant: C=C1CCN[SiH2]C1=C=O
Product: C=CC(=C)C(=C=O)[SiH2]N
Barrier: 69.7 ± 0.7 kcal/mol
Reaction energy: 5.8 ± 0.6 kcal/mol